Addition, calculated (gas phase, no zero-point energy; relative to separate molecules; closed-shell steps only; ±4 kJ/mol)

(barrier, reaction energy; kJ/mol)
CC1=C(CS)C1.CN=C=CC=O | C=C1C[C@@]1(CS)[C@H](O)C=C=NC | 130 | -82
C/C(S)=C(/O)S.N=C(Cl)OCBr | C[C@@](S)(C(=O)S)[C@@](N)(Cl)OCBr | 84 | -118
C1=C2NC12.CC/N=C\S | CCN[C@@H](S)[C@H]1C2=N[C@H]21 | 81 | -95
CC(F)C#CF.O=C1C/C1=C/O | C[C@@H](F)/C(=C\F)[C@]1(C=O)CC1=O | 126 | -300
CCC(P)N=O.N=C=CCC=O | CC[C@@H](P)N(O)[C@@H](C#N)CC=O | 95 | -166
NCC1=CC1=O.S=C1OC=CN1Cl | O=C1C=C1CNC1(S)OC=CN1Cl | 133 | 4
C1=C2CC2PN1.CNC=C(C)C | CN[C@@H](C(C)C)P1NC=C2C[C@H]21 | 226 | -98
Fc1c(Cl)nnp1S.S=C1CSC1S | Fc1c(Cl)nnp1S[C@@]1(S)CS[C@@H]1S | 114 | -82
BrOC1=CN1.ClC1(Br)C=CC1 | Cl[C@@]1(Br)CC[C@@H]1[C@@]1(OBr)C=N1 | 44 | -294
C=C1CN1C#N.N[C@@H]1C[C@H]1S | N#CN1C[C-]1C[NH2+][C@@H]1C[C@H]1S | 172 | 125
N/C=C\C(=O)O.NC1=CC=NC1 | N/C=C\[C@@H](O)O[C@H]1C=C(N)C=N1 | 270 | 98
OC1C=NC1.[SiH3]/C=C\C=S | [SiH3]/C=C\[C@@H](S)O[C@@H]1C=NC1 | 135 | -52
CN1[SiH2]C1=O.S=C1C=NC1 | CN1C(=O)[SiH]1SC1=CNC1 | 179 | -174
N#CC1(Br)CN1.O=C=C1NC1P | N=C(C(=O)C1=N[C@@H]1P)[C@]1(Br)CN1 | 78 | -91
CC=C=C(C)N.O/C=C\NS | C/C=C\[C@@](C)(N)[C@@H](C=O)NS | 49 | -162